Isomers, calculated energies in kJ/mol (electronic energies, gas phase; best shapes found; machine-learned potential, ±2 kJ/mol)

isomer,energy
CC1NC(C)(C)CO1,0
COC(C)N=C(C)C,61
C=C(C)NC(C)OC,72

---

isomer,energy
C=C/N=C(/NC)C(=C)C(=C)C,0
C=C/N=C(\NC)C(=C)C(=C)C,30
C=C(C)C(=C)C1(NC)CC=N1,77

---

isomer,energy
CCC1=CC[C@@H](C)[C@@]1(C)CC,0
C=C(C)C(C)(CC)C(=C)CC,77
C=C1C[C@@](C)(CC)[C@]1(C)CC,86

---

isomer,energy
C[SiH2]C(C)(O)C(=O)S,0
C[SiH2]C(C)(O)C(O)=S,6
C[SiH2][C@@]1(C)O[C@]1(O)S,110